Retro-[2+1] cycloaddition, calculated barrier and reaction energy (electronic energies, gas phase; products apart; from a machine-learned potential, ±0.5 kcal/mol)

barrier, reaction energy in kcal/mol
O=C=C(O)C1CC1=O>>C=CC(O)=C=O.[C-]#[O+]  37  -22
CCN1C(=O)C1C>>C/C=N\CC.[C-]#[O+]  36  -11
C[C@@H]1C(=O)[C@H]1CF>>C/C=C/CF.[C-]#[O+]  33  -18
N=C1OC1=O>>O=C=O.[C-]#[NH+]  4  -36
CCN1C(=O)C1C>>C/C=N/CC.[C-]#[O+]  34  -15
N=C1OC1=O>>N=C=O.[C-]#[O+]  4  -42
CN=C1CC1>>C=C.[C-]#[N+]C  39  4
C=C/N=C1\SC1(C)O>>CC(O)=S.[C-]#[N+]C=C  31  11
CC1OC1=O>>CC=O.[C-]#[O+]  29  -12
O=CCC1(S)CC1=O>>C=C(S)CC=O.[C-]#[O+]  30  -20